Computed reactions and their energies (electronic energies, gas phase; reactants and products apart; machine-learned potential, ±0.8 kcal/mol)

reaction, reaction energy (kcal/mol)
C=P.COC(=O)OCC(C)C>>C=POC(OC)OCC(C)C  -4.9
C=P.COC(=O)OCC(C)C>>COC(=O)PCOCC(C)C  -8.5
C=P.COC(=O)OCC(C)C>>C=POCC(C)C.COC=O  -5.4
C=P.COC(=O)OCC(C)C>>C=PC(=O)OCC(C)C.CO  5.9
C=P.COC(=O)OCC(C)C>>COC(=O)OCC(C)(C)PC  -27.8